Isomers by computed energy, kcal/mol (electronic energies, gas phase; best shapes found; machine-learned potential, ±0.8 kcal/mol)

| isomer | energy |
|---|---|
| CC(C)(C)NC(=O)NC(F)F | 0 |
| CC(C)(C)/N=C(/O)NC(F)F | 19 |
| CC(C)(C)[NH2+]/C([O-])=N/C(F)F | 26 |